Lowest calculated barriers found (gas phase, no zero-point energy; products apart)

From C=C(F)C1C=C(C)C1=C=C=S
  C/C1=C/C=C(\F)CC(=S)C#C1   activation energy 1.37 ± 0.03 eV, energy change -0.03 ± 0.03 eV
  C/C1=C/C=C(/F)CC(=S)C#C1   activation energy 1.84 ± 0.03 eV, energy change -0.51 ± 0.03 eV
  C=C=CC(C#CC=S)C(=C)F   activation energy 2.73 ± 0.03 eV, energy change 0.85 ± 0.03 eV
  C=C(F)C1=CC(C)=C1C=C=S   activation energy 3.63 ± 0.09 eV, energy change 0.83 ± 0.09 eV

* * *

From C=C1COC/C1=C(\C)O
  CC(=O)C1=C(C)COC1   activation energy 0.95 ± 0.02 eV, energy change -0.54 ± 0.02 eV
  C=C(O)C1=C(C)COC1   activation energy 2.71 ± 0.02 eV, energy change -0.09 ± 0.02 eV
  CC1(O)CC2=C1COC2   activation energy 2.90 ± 0.02 eV, energy change 1.03 ± 0.02 eV
  C=C=C1COCC1=C.O   activation energy 3.67 ± 0.02 eV, energy change 1.35 ± 0.02 eV

* * *

From N=C(N)SC(CN)CO
  NC(N)=S.NC/C=C/O   activation energy 2.30 ± 0.03 eV, energy change 0.44 ± 0.03 eV
  N=C=N.NCC(S)CO   activation energy 2.52 ± 0.03 eV, energy change 1.05 ± 0.03 eV
  C=C(CO)SC(=N)N.N   activation energy 2.65 ± 0.03 eV, energy change 0.69 ± 0.03 eV
  N=C(N)OCC(S)CN   activation energy 2.72 ± 0.03 eV, energy change 0.03 ± 0.03 eV
  C=C(CN)SC(=N)N.O   activation energy 2.88 ± 0.03 eV, energy change 0.53 ± 0.03 eV
  N#CN.NCC(S)CO   activation energy 3.05 ± 0.03 eV, energy change 0.90 ± 0.03 eV
  C=O.N=C(N)SCCN   activation energy 4.21 ± 0.03 eV, energy change 0.95 ± 0.03 eV